Computed reactions, easiest found (gas phase, no zero-point energy; reactants and products apart; closed-shell steps only; machine-learned potential)

Reactions of NOC(P)=C=S.O=[N+]=C=C[O-]
1. NOC(=C=S)PO[NH+]=C=C[O-]; barrier 53.7 ± 2.1 kcal/mol; energy change -1.8 ± 0.8 kcal/mol  (addition)

Reactions of CCC1=C=C(O)OCC1
1. CCC1=CC(=O)OCC1; barrier 15.9 ± 0.4 kcal/mol; energy change -56.7 ± 0.4 kcal/mol  ([1,3] hydrogen shift)
2. C=C.CCC#CC(=O)O; barrier 32.1 ± 0.4 kcal/mol; energy change -5.1 ± 0.4 kcal/mol  (retro-[4+2] cycloaddition)
3. CCC(=C=C=O)CCO; barrier 45.8 ± 0.4 kcal/mol; energy change -9.8 ± 0.4 kcal/mol
4. CCC1=C(C(=O)O)CC1; barrier 60.6 ± 2.1 kcal/mol; energy change -43.7 ± 0.4 kcal/mol  ([1,3] shift of a group)

Reactions of CC#CSCBr.CC(Cl)=C=C=O
1. C=C(Cl)C(=C=O)/C(C)=C/SCBr; barrier 28.1 ± 0.9 kcal/mol; energy change -48.9 ± 0.9 kcal/mol  (addition)
2. C=C=C(SCBr)C(=O)/C=C(/C)Cl; barrier 33.6 ± 0.8 kcal/mol; energy change -40.0 ± 0.8 kcal/mol  (addition)

Reactions of CCS[C@H]1CC[C@H]1CC
1. C=C(CC)C(C)SCC; barrier 80.1 ± 2.1 kcal/mol; energy change -3.7 ± 0.6 kcal/mol

Reactions of CC1(F)C(=N)CCC1=S
1. C=C1C(=N)CCC1=S.F; barrier 56.7 ± 0.7 kcal/mol; energy change 8.7 ± 0.6 kcal/mol  (loss of hydrogen fluoride)
2. CC1(F)C(=N)CC=C1S; barrier 62.6 ± 0.7 kcal/mol; energy change -1.7 ± 0.6 kcal/mol  ([1,3] hydrogen shift)
3. N[C@]12CCC(=S)[C@@]1(F)C2; barrier 63.5 ± 0.6 kcal/mol; energy change 12.8 ± 0.6 kcal/mol
4. CC(F)C(=S)CCC#N; barrier 92.2 ± 0.8 kcal/mol; energy change -0.7 ± 0.6 kcal/mol
5. CCC(=S)C(C)(F)C#N; barrier 97.8 ± 0.6 kcal/mol; energy change 5.1 ± 0.6 kcal/mol

Reactions of C=C1CNC1(F)PCl
1. C=C1CN[PH](Cl)=C1F; barrier 41.6 ± 0.6 kcal/mol; energy change 5.3 ± 0.6 kcal/mol  ([1,2] shift of a group)
2. C=C(CN)/C(F)=P/Cl; barrier 45.8 ± 0.6 kcal/mol; energy change -7.8 ± 0.6 kcal/mol
3. C=C(CN)/C(F)=P\Cl; barrier 48.0 ± 0.6 kcal/mol; energy change -5.7 ± 0.6 kcal/mol
4. FCC1=C(PCl)NC1; barrier 52.0 ± 0.6 kcal/mol; energy change 5.2 ± 0.6 kcal/mol  ([1,3] shift of a group)
5. C[C@]12CN[C@@]1(F)P2Cl; barrier 52.6 ± 0.6 kcal/mol; energy change -3.7 ± 0.6 kcal/mol
6. C=C1CN=C1F.PCl; barrier 53.4 ± 0.6 kcal/mol; energy change 21.2 ± 0.6 kcal/mol
7. C[C@]12CN1[C@@]2(F)PCl; barrier 86.0 ± 0.6 kcal/mol; energy change 15.6 ± 0.6 kcal/mol

Reactions of CC1NOCC1=N
1. C=C([NH-])C(C)[NH+]=O; barrier 45.2 ± 2.1 kcal/mol; energy change 41.3 ± 2.1 kcal/mol  (ring opening)
2. CC1[NH2+]OC=C1[NH-]; barrier 65.4 ± 0.5 kcal/mol; energy change 55.0 ± 0.5 kcal/mol  (hydrogen shift)
3. CC1=C(N)CON1; barrier 78.8 ± 0.5 kcal/mol; energy change 3.3 ± 0.5 kcal/mol  ([1,3] hydrogen shift)
4. CNC1OCC1=N; barrier 89.3 ± 0.5 kcal/mol; energy change -11.0 ± 0.5 kcal/mol
5. CONC(C)C#N; barrier 97.2 ± 0.5 kcal/mol; energy change 1.8 ± 0.5 kcal/mol

Reactions of C=C(C)C(N)=C=C(C)CC
1. CC/C(C)=C1/CC(C)=C1N; barrier 36.1 ± 0.7 kcal/mol; energy change -6.9 ± 0.7 kcal/mol  (ring closure (ring of 4))
2. C=C(C)C1(N)C=C(C)CC1; barrier 108.3 ± 0.7 kcal/mol; energy change -22.5 ± 0.7 kcal/mol

Reactions of C[C@H]1C[C@@H]([C@H](O)N=O)N1C#N
1. CC(C/C=C(\O)N=O)N=C=N; barrier 40.7 ± 0.8 kcal/mol; energy change -11.1 ± 0.8 kcal/mol
2. C=CC[C@H](N=C=N)[C@H](O)N=O; barrier 43.9 ± 0.8 kcal/mol; energy change 1.8 ± 0.8 kcal/mol

Reactions of C=C(NO)C(C)C
1. CC(C)C(=N)CO; barrier 48.1 ± 0.5 kcal/mol; energy change -36.9 ± 0.5 kcal/mol  ([1,3] shift of a group)
2. C/C(=N/O)C(C)C; barrier 52.0 ± 0.5 kcal/mol; energy change -15.1 ± 0.5 kcal/mol  ([1,3] hydrogen shift)
3. CC(C)C1(C)NO1; barrier 64.0 ± 0.5 kcal/mol; energy change 0.8 ± 0.5 kcal/mol

Reactions of COC/C=N/N(C)C
1. CNC.COCC#N; barrier 55.1 ± 0.6 kcal/mol; energy change -9.9 ± 0.6 kcal/mol  (loss of dimethylamine)
2. C=CNN(C)C.C=O; barrier 56.2 ± 0.6 kcal/mol; energy change 17.3 ± 0.6 kcal/mol  (loss of formaldehyde)

Reactions of ClC1=C2OC2NCO1
1. [O-]C1=C(Cl)OC[NH+]=C1; barrier 2.3 ± 0.6 kcal/mol; energy change -31.8 ± 0.6 kcal/mol  (ring opening)
2. C=[NH+]C1O/C1=C(/[O-])Cl; barrier 16.7 ± 0.6 kcal/mol; energy change 10.7 ± 0.6 kcal/mol  (ring opening)